Calculated relative energies of isomers, kJ/mol (gas phase, electronic energies; best shapes found)

C/C=C/C1(C)C=C(C)P1 < C=C[C@@H]1P[C@@]1(C)/C=C/C < C=C[C@@H]1P[C@]1(C)/C=C/C < C=C=CC(C)(P)/C=C/C
0, 13 ± 3, 15 ± 3, 87 ± 3

C=C1CC(=N)S1 < C=C1CSC1=N < NC1=C(C=S)C1 < N=C1CC12CS2 < N=C1C=C1CS < C=[S+][C-]1CC1=N
0, 1 ± 2, 135 ± 2, 146 ± 2, 169 ± 2, 285 ± 2

C=C([C@@H](N)Br)[C@@H](O)CO < C[C@@]1([C@@H](N)Br)OC[C@@H]1O < C[C@@]1([C@@H](O)CO)N[C@H]1Br
0, 19 ± 3, 57 ± 3

C=C1SC=CN1N < Cc1scc[n+]1[NH-] < C=C1SCC=[N+]1[NH-] < C=C1[S+]=CCN1[NH-]
0, 20 ± 2, 83 ± 2, 207 ± 9

C=NC(=C)C(C)(F)C(N)=O < CC1=NCOC(=N)C1(C)F < C=N[C@@]1(C)NC(=O)[C@@]1(C)F < C=C1NCOC(=N)C1(C)F < C/C(=N/CO)C(C)(F)C#N < C/C(=N/COC#N)C(C)F
0, 5 ± 3, 25 ± 3, 26 ± 3, 56 ± 3, 96 ± 3

C=NC(C=O)/C(C)=C\O < C=NC(C)(C=O)/C=C/O < CN1[C@@H](C=O)[C@]1(C)C=O < CC(=C\[O-])/[N+](C)=C\C=O < CC(=C/[O-])/[N+](C)=C\C=O < CN1/C(=C/O)C1(C)C=O
0, 9 ± 3, 26 ± 3, 38 ± 3, 50 ± 3, 104 ± 3